Lowest calculated barriers found (electronic energies, gas phase; products apart; closed-shell steps only)

reaction, barrier, reaction energy (kcal/mol)
COC1=CCSC(C)O1>>C=CC(=O)OC.CC=S,29 ± 1,9 ± 1
COC1=CCSC(C)O1>>C[C@@H]1OC(=O)[C@H](C)CS1,70 ± 1,-30 ± 1
COC1=CCSC(C)O1>>C/C=[O+]/C(=C\C[S-])OC,78 ± 2,75 ± 2
C[C@@]1(N)C[C@H]1CCS>>CC1([NH3+])C[C-]1CCS,74 ± 1,69 ± 1
C[C@@]1(N)C[C@H]1CCS>>C=C[C@@H]1C[C@@]1(C)N.S,75 ± 1,20 ± 1